[1,3] shift of a group, calculated barrier and reaction energy (electronic energies, gas phase; closed-shell steps only; ±0.6 kcal/mol)

(barrier, reaction energy; kcal/mol)
O=C1CCC2(O)CCN12 → OC12CCOC(=N1)CC2: 86, +55
C=C[C@@H]1S[C@]1(NC)OC → CNC1(OC)C=CCS1: 49, -15
COCC(=S)S → C=C(S)SOC: 71, +15
C=C=NC1(F)CC=C1O → C=C1N=C(F)CC=C1O: 53, -47